Calculated relative energies of isomers, kcal/mol (gas phase, no zero-point energy; best shapes found; machine-learned potential)

CC1=CS[C@@H](C=O)[C@@H]1C < CC1=CS/C(=C/O)C1C < C/C(C=S)=C(\C)CC=O < C=C1[C@@H](C)[C@H]2S[C@@H]1[C@H]2O < C/C(C=S)=C/C(C)C=O < C/C(=C/S)C(C)C=C=O < CC1=C(C)[C@@H]2S[C@H]1[C@@H]2O
0.0, 8.3 ± 0.6, 16.9 ± 0.7, 17.5 ± 0.6, 18.7 ± 0.6, 21.5 ± 0.6, 25.0 ± 0.6

---

C#CCCOC(=O)C=O < C=C1CCOC(=C=O)O1 < O=C1C[C@@]23CCO[C@@]12O3 < O=C1CCOC#COC1
0.0, 14.4 ± 0.4, 18.0 ± 0.4, 48.5 ± 0.4

---

C[C@@H]1C[C@@H](O)[C@H](CF)O1 < O[C@@H]1CCCO[C@H]1CF < O[C@@H](CF)[C@H]1CCCO1 < C=CC[C@@H](O)[C@@H](O)CF
0.0, 0.5 ± 0.6, 2.4 ± 0.6, 10.3 ± 0.6

---

C#Cc1cc[nH]c1C < C#CC(C#C)=C(C)N < C#CC(C#C)C(C)=N
0.0, 42.2 ± 0.6, 53.2 ± 0.6

---

OC1CCCOC1 < C[C@@H]1C[C@@H](O)CO1 < OCC1CCCO1 < C=CCC(O)CO < C[C@@H]1C[C@@H](CO)O1
0.0, 0.3 ± 0.3, 1.4 ± 0.3, 9.8 ± 0.3, 15.4 ± 0.3

---

C=C(CC)OC(=N)CF < CCC1(C)C/C(=N\F)O1 < C=C(CC)O/C(C)=N\F < C=C(CC)OC(=C)NF < C=C(CC)[OH+]C(=C)[N-]F
0.0, 37.4 ± 0.6, 41.1 ± 0.6, 56.5 ± 0.6, 115.7 ± 0.6

---

CC(=N)C(C)(F)ON < C[C@@]1(N)NO[C@@]1(C)F < C=C(N)C(C)(F)ON
0.0, 3.1 ± 0.6, 3.3 ± 0.6

---

CCCC(=S)S < CCC=C(S)S < SC1(S)CCC1
0.0, 8.1 ± 0.4, 13.8 ± 0.4

---

CC(=O)C(S)Cl < CC(S)(Cl)C=O < CC(=S)C(O)Cl < C[C@@]1(S)O[C@H]1Cl
0.0, 3.2 ± 0.4, 3.8 ± 0.4, 21.3 ± 0.4

---

CC1CNC/C1=N\CO < CO/N=C1\CNCC1C < C=NC/C(CC)=N\OC < CON[C@@]12CN1C[C@@H]2C
0.0, 29.6 ± 0.6, 43.3 ± 0.6, 71.2 ± 0.6